Loss of hydrogen chloride, calculated (gas phase, no zero-point energy; products apart; closed-shell steps only; machine-learned potential, ±0.6 kcal/mol)

reaction energy, barrier in kcal/mol
O[C@]1(Cl)CO[C@H]2C[C@H]21 | Cl.OC1=CO[C@H]2C[C@@H]12 | 20 | 40
CN1C[C@H](Cl)[C@@H]2S[C@@]21N | CN1C=C[C@@H]2S[C@@]21N.Cl | 15 | 62
CCN(O)C(=O)Cl | Cl.O=C1CCN1O | 21 | 70
CC[C@H]1CSC[C@@H]1Cl | CCC1=CCSC1.Cl | 17 | 57